Calculated reactions, lowest barriers found (electronic energies, gas phase; machine-learned potential, ±0.6 kcal/mol)

{"reactant": "O=CC(/C=C/C(=O)O)Cc1ccccc1", "reactions_kcal_mol": [{"product": "O=C[C@H]1CC2=C[C@H]3C=C[C@@H]2[C@@H]1[C@@H]3C(=O)O", "barrier": 49.4, "reaction_energy": 29.9}]}